Lowest calculated barriers found (gas phase, no zero-point energy; products apart; ±0.4 kcal/mol)

**CC(=O)OC1C=CCC=C1**
* CC(=O)OC1C=CC=CC1, ΔE -1.0 kcal/mol, Ea = 37.9 kcal/mol
* C1=CC=CCC=1.CC(=O)O, ΔE 57.6 kcal/mol, Ea = 65.3 kcal/mol
* CC(=O)OC1=C[C@H]2C[C@H]2C1, ΔE 12.9 kcal/mol, Ea = 71.4 kcal/mol
* C[C@H]1O[C@@H]2C=CC=C[C@@H]2O1, ΔE 17.4 kcal/mol, Ea = 74.8 kcal/mol
* C=C=O.OC1C=CCC=C1, ΔE 39.7 kcal/mol, Ea = 77.5 kcal/mol
* O=C1C[C@H]2CCC=C[C@H]2O1, ΔE -14.5 kcal/mol, Ea = 95.5 kcal/mol
* COC1C=CCC=C1.[C-]#[O+], ΔE 29.5 kcal/mol, Ea = 110.1 kcal/mol
* C#CC(/C=C\C)OC(C)=O, ΔE 38.7 kcal/mol, Ea = 118.7 kcal/mol
**CO[C@@H]1C=C[C@@H](CN)C=C1**
* C=O.NCC1C=CC=CC1, ΔE 10.7 kcal/mol, Ea = 46.5 kcal/mol
* C=N.COC1C=CCC=C1, ΔE 23.4 kcal/mol, Ea = 100.8 kcal/mol